Computed reactions, easiest found (gas phase, electronic energies; products apart, ions in contact; machine-learned potential)

CN(N)C=C=C=CNO

| product | barrier (kJ/mol) | reaction energy (kJ/mol) |
|---|---|---|
| CN([NH-])C=C=C/C=[NH+]\O | 150 ± 3 | 126 ± 9 |
| C/[N+](N)=C\C#CCN[O-] | 265 ± 9 | 100 ± 9 |
| C/[N+](N)=C/C#CCN[O-] | 275 ± 9 | 115 ± 9 |
| CN(N)C=C=C=C=N.O | 309 ± 3 | -78 ± 3 |

---

COC(C)(S)N(C)C

| product | barrier (kJ/mol) | reaction energy (kJ/mol) |
|---|---|---|
| COC(C)([S-])[NH+](C)C | 108 ± 2 | 49 ± 2 |
| CC(=S)N(C)C.CO | 139 ± 2 | -6 ± 2 |
| CC(=O)S.CN(C)C | 267 ± 2 | -16 ± 2 |
| C=C(S)OC.CNC | 298 ± 2 | 93 ± 2 |

---

C=C(C)C(C)(Cl)C=S

| product | barrier (kJ/mol) | reaction energy (kJ/mol) |
|---|---|---|
| CC1=C(C)C(Cl)SC1 | 145 ± 3 | -94 ± 2 |
| C=C1C[C@@H](S)[C@]1(C)Cl | 184 ± 2 | 10 ± 2 |
| C=C1C[C@@H](S)[C@@]1(C)Cl | 193 ± 2 | 11 ± 2 |
| C=C(C)C(=C)C=S.Cl | 216 ± 2 | 59 ± 2 |
| C=C1CSCC1(C)Cl | 241 ± 9 | -73 ± 2 |
| C#CC.C/C(Cl)=C/S | 258 ± 2 | 140 ± 2 |

---

C=C(C)C1(Cl)CCSC1

| product | barrier (kJ/mol) | reaction energy (kJ/mol) |
|---|---|---|
| C=C(C)C1=CCSC1.Cl | 202 ± 3 | 54 ± 3 |
| C=C(C)[C@@H]1CSC[C@@H]1Cl | 268 ± 3 | 4 ± 3 |
| C=C(C)[C@@H]1CCS[C@@H]1Cl | 270 ± 3 | 10 ± 3 |
| C=C(C)C1=CC[SH+]C1.[Cl-] | 318 ± 3 | 152 ± 3 |
| C=C(C)C(Cl)(C=S)CC | 332 ± 9 | 83 ± 3 |

---

CSC1(Cl)CSS1

| product | barrier (kJ/mol) | reaction energy (kJ/mol) |
|---|---|---|
| C/[S+]=C(\Cl)CS[S-] | 130 ± 9 | 116 ± 9 |
| CSC1=CSS1.Cl | 131 ± 2 | 36 ± 2 |
| CSSC1(Cl)CS1 | 187 ± 2 | -7 ± 2 |
| CSCC1(Cl)SS1 | 217 ± 3 | 1 ± 2 |
| CSC(=S)CSCl | 246 ± 9 | -18 ± 2 |

---

C=C/C(=C/N)CBr

| product | barrier (kJ/mol) | reaction energy (kJ/mol) |
|---|---|---|
| C=CC(=C)C=[NH2+].[Br-] | 77 ± 2 | 67 ± 2 |
| NC1CC=C1CBr | 173 ± 2 | 63 ± 2 |
| C[C@@H]1/C(=C\Br)[C@@H]1N | 288 ± 2 | 116 ± 2 |
| C/C=C(\C=N)CBr | 339 ± 2 | 5 ± 2 |

---

CC(CN)C(=O)C#COCN

| product | barrier (kJ/mol) | reaction energy (kJ/mol) |
|---|---|---|
| C=N.CC(CN)C(=O)C=C=O | 61 ± 3 | -50 ± 3 |
| C/C=C(/O)C#COCN.C=N | 197 ± 3 | 146 ± 3 |
| C#CC(=O)C(C)CN.NC=O | 296 ± 3 | -39 ± 3 |
| CC1(CN)OC1=C=COCN | 306 ± 9 | 98 ± 3 |

---

COCC(=O)CC(=O)O

| product | barrier (kJ/mol) | reaction energy (kJ/mol) |
|---|---|---|
| C=C(O)COC.O=C=O | 123 ± 2 | 13 ± 2 |
| COC/C(O)=C/C(=O)O | 262 ± 2 | -2 ± 2 |
| C=C(O)O.COC=C=O | 281 ± 2 | 266 ± 2 |
| CO/C=C(/O)CC(=O)O | 296 ± 2 | 36 ± 2 |
| COCC(=O)C=C=O.O | 308 ± 2 | 119 ± 2 |